Calculated reaction energies (gas phase, no zero-point energy; relative to separate molecules; ±3 kJ/mol)

C(N=[CH2:3])#[CH:2].OC(F)(Cl)[OH:1]>>OC(F)(Cl)[O:1][CH2:3]N=C=[CH2:2]
broken O1–H4; formed O1–C3, H4–C2
energy change -115 kJ/mol